Computed reactant, transition state and product (gas phase, electronic energies; machine-learned potential, ±0.5 kcal/mol)

OC1=C(C=S)SC1 → O=C1CS/C1=C/S ([1,5] hydrogen shift)

11
reactant, positions in Å
O 0.587 -0.450 -1.606
C -0.014 0.163 -0.611
C -0.022 -0.091 0.731
C 0.627 -1.108 1.453
S 1.575 -2.241 0.714
S -1.100 1.284 1.144
C -0.892 1.365 -0.696
H 1.084 -1.202 -1.199
H 0.495 -1.142 2.530
H -0.392 2.273 -1.023
H -1.824 1.213 -1.232

11
transition state, 5.1 kcal/mol above the reactant
O 0.592 -0.476 -1.516
C -0.020 0.175 -0.627
C -0.048 -0.060 0.757
C 0.611 -1.076 1.398
S 1.551 -2.167 0.499
S -1.124 1.321 1.120
C -0.904 1.388 -0.722
H 1.140 -1.346 -0.847
H 0.551 -1.207 2.472
H -0.396 2.287 -1.059
H -1.828 1.226 -1.270

11
product, -6.6 kcal/mol relative to the reactant
O 0.475 -0.278 -1.717
C -0.053 0.248 -0.769
C -0.024 -0.075 0.669
C 0.596 -1.048 1.356
S 1.608 -2.276 0.659
S -1.090 1.274 1.122
C -0.967 1.470 -0.704
H 1.483 -1.856 -0.611
H 0.495 -1.124 2.431
H -0.484 2.394 -1.011
H -1.914 1.335 -1.220

Changing bonds at start, saddle and product (Å; atoms numbered as listed): O1–H8 0.99, 1.23, 2.18; S5–H8 2.23, 1.63, 1.34